Calculated relative energies of isomers, kJ/mol (electronic energies, gas phase; best shapes found)

isomer,energy
O=C1CSCC(=S)C1,0
C=C1CC(O)=CSS1,37 ± 2
CC(=S)CC(=O)C=S,81 ± 2
C=C(S)CC(=O)C=S,96 ± 2
O=C1C[C-]2CC1S[SH+]2,167 ± 2
C=C([S-])CC(=[OH+])C=S,188 ± 9

---

isomer,energy
C=C1C[Si@H](C)S[C@@H]1O,0
C=C(C[SiH2]C)C(=O)S,94 ± 2
C=C(C[SiH2]C)C(O)=S,95 ± 2

---

isomer,energy
CNC(=O)C(N)CN,0
C/N=C(/O)C(N)CN,82 ± 2
CN/C(O)=C(\N)CN,113 ± 2
C[NH2+]/C([O-])=C(/N)CN,180 ± 2

---

isomer,energy
C[C@H]1CCO[C@@H](N)O1,0
CC(O)CCOC=N,17 ± 2
CC(CCO)OC=N,18 ± 2

---

isomer,energy
CNC(=O)C(N)CCl,0
C/N=C(/O)C(N)CCl,75 ± 2
CN/C(O)=C(\N)CCl,105 ± 2
CN[C@]1(O)N[C@@H]1CCl,161 ± 2

---

isomer,energy
COC/C=N\C(=O)O,0
COC=C=NC(O)O,154 ± 2
CO/C=C/N1OC1O,263 ± 2